Calculated reactions, lowest barriers found (gas phase, no zero-point energy; products apart; ±0.4 kcal/mol)

reaction, reaction energy, barrier (kcal/mol)
C=C(CCCC=O)OC>>C=C(C)OC.C=CC=O,20.1,49.1
C=C(CCCC=O)OC>>C=CC(=C)OC.C=CO,29.3,57.1
C=C(CCCC=O)OC>>COC1=CCCCOC1,4.0,62.4
C=C(CCCC=O)OC>>C=C(CC/C=C/O)OC,8.4,70.8
C=C(CCCC=O)OC>>C=CCC(=C)OC.C=O,31.0,77.8
C=C(CCCC=O)OC>>C#CCCCC=O.CO,32.9,82.9